Easiest reactions found, calculated (gas phase, electronic energies; reactants and products apart; closed-shell steps only; from a machine-learned potential)

C[C@]12OC[C@H]1N=CC2=O

| product | barrier (kcal/mol) | reaction energy (kcal/mol) |
|---|---|---|
| CC1=C([O-])C=[N+]=CCO1 | 51.5 ± 2.1 | 26.3 ± 0.7 |
| C=O.CC1=CN=CC1=O | 57.0 ± 2.1 | 15.6 ± 0.6 |
| C=C/N=C\C(=O)C(C)=O | 61.8 ± 0.6 | 3.6 ± 0.6 |
| C[C@]12O[C@@H]3[C@H]1N3C=C2O | 88.6 ± 2.2 | 39.5 ± 0.6 |

CC1(C)C(O)=CCN1Cl

| product | barrier (kcal/mol) | reaction energy (kcal/mol) |
|---|---|---|
| CC1(C)N=CC=C1O.Cl | 48.6 ± 2.1 | -20.4 ± 0.6 |
| CC1(C)C(O)=CN1CCl | 59.0 ± 0.6 | 4.1 ± 0.6 |
| C=CC1(O)N(Cl)C1(C)C | 60.2 ± 2.1 | 22.1 ± 0.6 |
| CC(C)N(Cl)CC=C=O | 86.5 ± 0.6 | 12.2 ± 0.6 |

NC1(C2=CC2)C=C[C-](C(F)(F)F)C=C1

| product | barrier (kcal/mol) | reaction energy (kcal/mol) |
|---|---|---|
| [CH-]=C(CN)c1ccc(C(F)(F)F)cc1 | 53.3 ± 1.0 | -27.0 ± 1.0 |
| NC/C=[C-]\c1ccc(C(F)(F)F)cc1 | 55.2 ± 2.2 | -36.8 ± 1.0 |

N#CON1CC1.S=NC1CSC1

| product | barrier (kcal/mol) | reaction energy (kcal/mol) |
|---|---|---|
| N=C(ON1CC1)SN=C1CSC1 | 15.9 ± 2.2 | -49.5 ± 2.2 |
| C(=N\SN=C1CSC1)/ON1CC1 | 22.0 ± 2.2 | -38.4 ± 2.2 |

C/C=C/C(F)=C=C(Cl)SS

| product | barrier (kcal/mol) | reaction energy (kcal/mol) |
|---|---|---|
| C/C=C/C(F)=C\C(Cl)=S=S | 15.5 ± 0.7 | -17.1 ± 0.7 |
| C/C=C/C(F)=C/C(Cl)=S=S | 16.3 ± 0.7 | -18.5 ± 0.7 |
| C/C=C/C(F)=C=C=S=S.Cl | 32.5 ± 0.7 | 22.2 ± 0.7 |
| C/C=C/C(F)C1=C(Cl)S1=S | 39.7 ± 2.1 | 20.9 ± 0.7 |
| CC(/C=C(/F)C#CCl)SS | 48.3 ± 2.1 | 4.6 ± 0.7 |

C=C/C(F)=C\C(O)=C/S

| product | barrier (kcal/mol) | reaction energy (kcal/mol) |
|---|---|---|
| C=CC(F)/C=C(/O)C=S | 32.8 ± 0.6 | 0.5 ± 0.6 |
| OC1=CSCC=C(F)C1 | 34.2 ± 0.6 | -12.2 ± 0.6 |
| C=C=C(F)/C=C(/O)CS | 47.3 ± 0.6 | 17.8 ± 0.6 |
| C[C@H]1C(F)=CC(=O)[C@@H]1S | 51.2 ± 0.6 | -29.7 ± 0.6 |

C/C=C(\O)PC.COC1=CN1N

| product | barrier (kcal/mol) | reaction energy (kcal/mol) |
|---|---|---|
| CO[C@H]1[C@H]([C@@H](C)C(=O)PC)N1N | 17.5 ± 0.9 | -67.3 ± 0.8 |
| C/C=C(\O)P(C)C1N=C1OC.N | 43.9 ± 0.9 | -72.2 ± 0.8 |

C#CC(OC)(ON)OCC

| product | barrier (kcal/mol) | reaction energy (kcal/mol) |
|---|---|---|
| C=C=C(OC)ON.CC=O | 48.8 ± 0.7 | 12.4 ± 0.7 |
| C=C=C(ON)OCC.C=O | 52.7 ± 0.7 | 17.8 ± 0.7 |
| C#CC(O)(OC)ON.C=C | 70.2 ± 0.7 | 15.2 ± 0.7 |
| C#COC(N)(OC)OCC | 85.9 ± 2.1 | -34.1 ± 0.7 |

O=C(O)C1=NS1.S=CO/C=N/Br

| product | barrier (kcal/mol) | reaction energy (kcal/mol) |
|---|---|---|
| O=C(OC(NBr)OC=S)C1=NS1 | 14.6 ± 0.8 | -11.9 ± 0.8 |
| O=C(OC(S)O/C=N/Br)C1=NS1 | 17.2 ± 0.8 | -10.3 ± 0.8 |

C/C=C/C(=N/C)/N=C/N

| product | barrier (kcal/mol) | reaction energy (kcal/mol) |
|---|---|---|
| C=NC(/C=C/C)=N\CN | 39.7 ± 0.6 | 14.2 ± 0.6 |
| C/C=C/C(=N/C)NC=N | 46.5 ± 0.6 | 1.2 ± 0.6 |
| C=C/C=C(/N=C/N)NC | 64.7 ± 0.6 | 5.8 ± 0.6 |

O=C(F)C#CCl.O=C(O)CS

| product | barrier (kcal/mol) | reaction energy (kcal/mol) |
|---|---|---|
| O=C(O)CSC(Cl)=C=C(O)F | 23.7 ± 0.8 | -10.9 ± 0.8 |

NC(=O)N(O)CO

| product | barrier (kcal/mol) | reaction energy (kcal/mol) |
|---|---|---|
| C=O.N/C(O)=N\O | 31.6 ± 0.5 | 31.1 ± 0.5 |
| N=C(O)N(O)CO | 51.2 ± 0.5 | 17.6 ± 0.5 |
| N/C(=N\O)OCO | 68.1 ± 0.6 | 13.8 ± 0.5 |
| NC(=O)/N=C/O.O | 68.3 ± 0.5 | -31.5 ± 0.5 |
| NC(=O)/N=C\O.O | 69.0 ± 0.5 | -36.1 ± 0.5 |